Computed reactions, easiest found (gas phase, electronic energies; products apart; ±0.4 kcal/mol)

# CCOC1C=COC1(C)C
- CC1(C)C=CCO1.CC=O: energy change 9.7 kcal/mol   Ea = 50.6 kcal/mol
- C=C(C)C(/C=C\O)OCC: energy change 15.7 kcal/mol   Ea = 59.9 kcal/mol
- CCOC(CC=O)=C(C)C: energy change 4.6 kcal/mol   Ea = 69.5 kcal/mol
- C#CC(OCC)C(C)(C)O: energy change 25.8 kcal/mol   Ea = 107.7 kcal/mol